Calculated relative energies of isomers, kcal/mol (electronic energies, gas phase; best shapes found; from a machine-learned potential, ±0.5 kcal/mol)

| isomer | energy |
|---|---|
| BrCC1C=CCC1 | 0.0 |
| C=C/C=C/CCBr | 13.9 |
| C=C/C=C\CCBr | 15.0 |
| C=CC/C=C/CBr | 18.2 |
| C[C@@H]1C[C@H]1/C=C/Br | 23.4 |
| C[C@@H]1C[C@@H]1/C=C/Br | 24.4 |
| BrC[C@@H]1C[C@@H]2C[C@H]12 | 28.9 |